Loss of hydrogen bromide, calculated barrier and reaction energy (electronic energies, gas phase; products apart; closed-shell steps only; machine-learned potential, ±3 kJ/mol)

(barrier, reaction energy; kJ/mol)
CCC(C)(C)C(C)(Br)CS>>Br.C=C(CS)C(C)(C)CC  182  79
NCCCC(N)(F)Br>>Br.NCC/C=C(/N)F  322  94
CN[C@@H](CN)C[C@H](C)Br>>Br.C/C=C/C(CN)NC  224  92
C/C(=C\O)C(Br)CS>>Br.C/C(C=O)=C\CS  177  48
O=C1CC=CC(Br)S1>>Br.O=c1ccccs1  137  16
C[SiH2]C/C=C(/O)Br>>Br.C[SiH2]CC=C=O  182  52
C=C1CS[Si]1(Br)CCC>>Br.C=C1CS/[Si]1=C\CC  309  324
C[C@@H](Br)N1OCO[C@H]1F>>Br.C=CN1OCOC1F  175  105
C[C@@]12CCO[C@]1(Br)CN=N2>>Br.CC12CCOC1=CN=N2  206  125
C/C(CS)=C(/N)Br>>Br.CC(=C=N)CS  154  106
CC(=C=N)CBr>>Br.C=C(C)C#N  122  -27
C/C=C(\CBr)C(Cl)=C=C(C)N>>Br.C=CC(=C)C(Cl)=C=C(C)N  183  95